Lowest calculated barriers found (gas phase, electronic energies; relative to separate molecules; products in contact; machine-learned potential)

reaction, reaction energy, barrier (kJ/mol)
CC(=O)F.O=[O+][O-] -> O=C(F)COOO | -157 ± 3 | 133 ± 9
CC(=O)F.O=[O+][O-] -> CC(=O)OOOF | 106 ± 3 | 230 ± 4
C[Si](C)(C)CC(=O)F.O=[O+][O-] -> C[Si](C)(COOO)CC(=O)F | -165 ± 3 | 111 ± 9
C[Si](C)(C)CC(=O)F.O=[O+][O-] -> C[Si](C)(C)C(OOO)C(=O)F | -162 ± 3 | 117 ± 9
NCCC(=O)F.O=[O+][O-] -> [NH2+]=CCC(=O)F.[O-]OO | 43 ± 9 | 82 ± 9
NCCC(=O)F.O=[O+][O-] -> O=C(F)CCNOOO | -63 ± 3 | 95 ± 3
NCCC(=O)F.O=[O+][O-] -> NCCC(=O)OOOF | 108 ± 3 | 243 ± 3
CS(=O)CC(=O)F.O=[O+][O-] -> CS1(=O)(CC(=O)F)OOO1 | -40 ± 3 | 36 ± 5
CS(=O)CC(=O)F.O=[O+][O-] -> O=C(F)CS(=O)COOO | -184 ± 3 | 122 ± 9